Lowest calculated barriers found (gas phase, electronic energies; products apart; closed-shell steps only)

reaction, barrier, reaction energy (kJ/mol)
C[C@H]1C=C(N)[C@@H]([SiH3])O1>>CC1C=C(N)C[SiH2]O1  219 ± 2  -184 ± 2
C[C@H]1C=C(N)[C@@H]([SiH3])O1>>C[C@H]1C=C(N)[C@@H]([SiH2-])[OH+]1  241 ± 2  237 ± 2
C[C@H]1C=C(N)[C@@H]([SiH3])O1>>C[C@H]1C[C@@](N)([SiH2-])C=[O+]1  241 ± 2  123 ± 2
C[C@H]1C=C(N)[C@@H]([SiH3])O1>>C=C/C=C(/N)C(O)[SiH3]  274 ± 2  37 ± 2
C[C@H]1C=C(N)[C@@H]([SiH3])O1>>C[C@@H]1O[C@@]2([SiH3])[C@@H]1[C@H]2N  312 ± 9  134 ± 2
C[C@H]1C=C(N)[C@@H]([SiH3])O1>>CC(C=C=N)OC[SiH3]  445 ± 2  104 ± 2
C/C=N/C(C)=C(/F)S>>CC/N=C(/C)C(F)=S  136 ± 2  -2 ± 2
C/C=N/C(C)=C(/F)S>>CC1=N[C@H](C)[C@]1(F)S  153 ± 2  14 ± 2
C/C=N/C(C)=C(/F)S>>C/C=N/C(C)=C=S.F  222 ± 2  69 ± 2
C/C=N/C(C)=C(/F)S>>C=C/N=C(/C)C(F)S  277 ± 2  23 ± 2
CC1CN1C=C=C=N>>C=CC/N=C\C=C=N  123 ± 3  -94 ± 2
CC1CN1C=C=C=N>>C=CC/N=C/C=C=N  178 ± 2  -105 ± 2
CC1CN1C=C=C=N>>C#CC=N.CC1=NC1  239 ± 2  98 ± 2
CC1CN1C=C=C=N>>C#CC=N.CC1C=N1  246 ± 2  120 ± 2
CC1CN1C=C=C=N>>C=CCNC=C=C=N  261 ± 2  -51 ± 2
CC1CN1C=C=C=N>>CC1CN1/C=C/C#N  297 ± 2  -160 ± 2
C/C(=C/ON)CC(F)C=N>>C=C1C[C@H](F)[C@H](N)[C@H]1ON  206 ± 3  -45 ± 3
C/C(=C/ON)CC(F)C=N>>CC1=C[C@H](F)[C@H](N)[C@H]1ON  261 ± 3  -58 ± 3
C/C(=C/ON)CC(F)C=N>>C/C(=C/ON)C/C(F)=C\N  299 ± 3  8 ± 3
C/C(=C/ON)CC(F)C=N>>C/C(=C/C(F)C=N)CON  329 ± 9  22 ± 3
SCC/C=C(\Br)C[SiH2]C1=CS1>>S=C1[SiH2]C[C@]2(Br)[C@@H](CCS)[C@H]12  114 ± 3  -141 ± 3
SCC/C=C(\Br)C[SiH2]C1=CS1>>S=C=C[SiH2]C/C(Br)=C/CCS  158 ± 9  -123 ± 3
SCC/C=C(\Br)C[SiH2]C1=CS1>>S=C/C=[SiH]\C/C(Br)=C/CCS  159 ± 3  -53 ± 3
SCC/C=C(\Br)C[SiH2]C1=CS1>>SC=C=[SiH]C/C(Br)=C/CCS  187 ± 9  15 ± 3
SCC/C=C(\Br)C[SiH2]C1=CS1>>C=CC(Br)C[SiH2]C1=CS1.C=S  199 ± 3  122 ± 3
SCC/C=C(\Br)C[SiH2]C1=CS1>>C/C=C(\Br)C[SiH2]C1=CS1.C=S  348 ± 3  116 ± 3
CNCOC(C)(C)S>>CC(C)=S.CNCO  170 ± 2  54 ± 2
CNCOC(C)(C)S>>C=NC.CC(C)(O)S  188 ± 2  50 ± 2
CNCOC(C)(C)S>>C=C(C)S.CNCO  290 ± 2  72 ± 2
CNCOC(C)(C)S>>C=O.CNC(C)(C)S  291 ± 2  61 ± 2
CNCOC(C)(C)S>>C.CNCOC(C)=S  327 ± 2  6 ± 2